Computed activation energies (gas phase, no zero-point energy; relative to separate molecules; closed-shell steps only; from a machine-learned potential)

reaction, barrier (kJ/mol)
CO/C(=N\N)OBr>>COC(=O)N=[NH2+].[Br-]  23 ± 2
CO/C(=N\N)OBr>>C[NH2+]/N=C(\[O-])OBr  205 ± 2
C/C=C(/CN)OC=C=C=CO>>C#C/C(=C\O)C(C)C(=O)CN  119 ± 3
B/C=C\CN.N=C1[SiH2]C1O>>B[C@@H](CCN)[Si@@H]1N/C1=C\O  97 ± 3
COC(CN(C)C)NN>>CN(C)C/C=N\N.CO  227 ± 3
COC(CN(C)C)NN>>CN(C)CC=O.CNN  290 ± 3
COC(CN(C)C)NN>>CO[C-](C[NH+](C)C)NN  293 ± 3
COC(CN(C)C)NN>>CONC(N)CN(C)C  346 ± 3
CO/C(OC(N)Cl)=C(\N)Br>>COC(=O)C(N)Br.N=CCl  125 ± 3
CO/C(OC(N)Cl)=C(\N)Br>>Br.COC(=C=N)OC(N)Cl  209 ± 3
CO/C(OC(N)Cl)=C(\N)Br>>C[C@@](O)(O[C@H](N)Cl)C(=N)Br  288 ± 3
C=C=C1N[C@@]1(F)[C@@H](O)Cl>>C=C1O[C@@H](Cl)[C@]2(F)[NH2+][C-]12  165 ± 3
C=C=C1N[C@@]1(F)[C@@H](O)Cl>>C=C=[C-]/[NH+]=C(/F)C(O)Cl  177 ± 3
C=C=C1N[C@@]1(F)[C@@H](O)Cl>>C=C=C1NC1(F)C=O.Cl  179 ± 3
C=C=C1N[C@@]1(F)[C@@H](O)Cl>>C=C=C(C(=N)F)C(O)Cl  239 ± 9
C=C=C1N[C@@]1(F)[C@@H](O)Cl>>C=C=C1N=C1C(O)Cl.F  270 ± 3
C=C=C1N[C@@]1(F)[C@@H](O)Cl>>C=C=C1N/C1=C(\O)Cl.F  318 ± 3